Calculated reaction energies (gas phase, no zero-point energy; products apart; ±0.6 kcal/mol)

Reactions of C#CNSC(=N)CC

| product | reaction energy (kcal/mol) |
|---|---|
| CCC(=S)NC=C=N | -26.8 |
| C=C=[NH+][S-].CCC#N | +14.6 |
| CCC(=N)S12=CC1N=2 | +20.7 |
| C#CNS/C(N)=C/C | +5.7 |